Calculated reactions (gas phase, no zero-point energy; closed-shell steps only; ±2 kJ/mol)

NC1[CH:1]=C[NH:2][NH:3][CH2:4]1 → NC([CH2:1]C=[NH:2])[CH:4]=[NH:3] (rearrangement): broken N2-N3, C4-H5; formed C1-H5; activation energy 256 kJ/mol; ΔE = -58 kJ/mol

C1=[CH:2]C([NH2:1])CNN1 → C1=[C-:2]C([NH3+:1])CNN1 ([1,3] hydrogen shift): broken C2-H3; formed N1-H3; activation energy 307 kJ/mol; ΔE = 300 kJ/mol

N[CH:1]1C=C[NH:2][NH:3]C1 → N/[C:1](=C/C=[NH:2])C[NH2:3] (rearrangement): broken C1-H4, N2-N3; formed N3-H4; activation energy 323 kJ/mol; ΔE = -81 kJ/mol